Computed reactions, easiest found (electronic energies, gas phase; relative to separate molecules; products apart, ions in contact; closed-shell steps only; from a machine-learned potential)

reaction, barrier, reaction energy (eV)
O=C(F)C1C=NO1>>O=N/C=C/C(=O)F  1.42 ± 0.02  -0.17 ± 0.09
O=C(F)C1C=NO1>>O=N/C=C\C(=O)F  1.54 ± 0.02  +0.01 ± 0.02
O=C(F)C1C=NO1>>C#N.O=CC(=O)F  1.61 ± 0.09  -1.53 ± 0.02
O=C(F)C1C=NO1>>F.O=C=C1C=NO1  2.76 ± 0.02  +1.56 ± 0.02
C=COC/C=C/B(O)O>>C=CC(CC=O)B(O)O  1.55 ± 0.03  -0.59 ± 0.03
C=COC/C=C/B(O)O>>C=C=O.C=CCB(O)O  2.26 ± 0.03  +0.14 ± 0.03
C=COC/C=C/B(O)O>>C/C=[O+]\C=C/C=[B-](O)O  2.38 ± 0.03  +1.36 ± 0.03
C=COC/C=C/B(O)O>>C=C=CB(O)O.CC=O  2.60 ± 0.03  +0.45 ± 0.03
C=COC/C=C/B(O)O>>OB(O)C1C=COCC1  2.97 ± 0.03  -0.85 ± 0.03
C=COC/C=C/B(O)O>>C=COCCC1OB1O  3.31 ± 0.03  +1.34 ± 0.03
CNCCC(P)CONC>>C=O.CN.CNCCC=P  2.58 ± 0.09  +0.12 ± 0.03
CNCCC(P)CONC>>C=CCCNC.CNOP  2.73 ± 0.03  +0.48 ± 0.03
CC=C=C(F)C(N)(F)F>>C/C=C(F)/C(F)=C(/N)F  2.35 ± 0.03  -0.21 ± 0.03
CC=C=C(F)C(N)(F)F>>CC=C=C(F)C(=N)F.F  2.37 ± 0.03  +0.51 ± 0.03
CC=C=C(F)C(N)(F)F>>CC#C/C(F)=C(/N)F.F  2.46 ± 0.03  +0.78 ± 0.03
CC=C=C(F)C(N)(F)F>>CC#CC(F)=C(F)F.N  2.87 ± 0.03  +1.30 ± 0.03
CC=C=C(F)C(N)(F)F>>CCC#CF.N=C(F)F  3.03 ± 0.03  +1.58 ± 0.03
CC=C=C(F)C(N)(F)F>>C=CC#CC(N)(F)F.F  3.10 ± 0.03  +0.51 ± 0.03
CC=C=C(F)C(N)(F)F>>CC1=CC(F)C(F)(F)N1  3.48 ± 0.03  -1.38 ± 0.03
CC=C=C(F)C(N)(F)F>>CCC1=C(F)C(F)(F)N1  3.89 ± 0.03  +0.12 ± 0.03
CC=C=C(F)C(N)(F)F>>CC=C=CF.N=C(F)F  4.30 ± 0.03  +1.01 ± 0.03
CC1(C#N)NS1.NNSCCl>>CC(=N)C#N.N[NH+]([S-])SCCl  1.83 ± 0.09  +0.30 ± 0.04
[N-]=NN=S(=O)=O>>N#N.[O-]S1=NO1  2.15 ± 0.02  +1.09 ± 0.02
[N-]=NN=S(=O)=O>>N#N.O=NO[S-]  3.28 ± 0.02  +1.07 ± 0.02
OCC=[SH+]>>OC1C[SH+]1  0.95 ± 0.01  -0.20 ± 0.01
OCC=[SH+]>>[SH2+]C1CO1  2.07 ± 0.01  +1.29 ± 0.01
OCC=[SH+]>>C=C=[SH+].O  2.47 ± 0.01  +0.85 ± 0.01
OCC=[SH+]>>[OH2+]/C=C/S  2.50 ± 0.01  +0.85 ± 0.01
OCC=[SH+]>>C=[S+]CO  2.95 ± 0.09  +0.19 ± 0.01
C=C/C=C/C(OC=C)c1cccs1>>C=C/C=C/C=C1/SC=CC1CC=O  1.41 ± 0.04  -0.23 ± 0.04
C=C/C=C/C(OC=C)c1cccs1>>C=CO[C@@H]1C=C=CC[C@H]2C=CS[C@@H]21  4.51 ± 0.04  +1.29 ± 0.04
C=COC(C=C)S(C)=O>>CS(=O)/C=C/CCC=O  1.46 ± 0.03  -0.85 ± 0.03
C=COC(C=C)S(C)=O>>CS(=O)/C=C\CCC=O  1.63 ± 0.03  -0.72 ± 0.03
C=COC(C=C)S(C)=O>>C=CO/C(=C/[CH2-])[S+](C)O  2.17 ± 0.03  +1.14 ± 0.03
C=COC(C=C)S(C)=O>>C=COC(C=C)[S+]([CH2-])O  2.27 ± 0.03  +1.17 ± 0.03
C=COC(C=C)S(C)=O>>C/C=C/S(C)=O.C=C=O  2.34 ± 0.03  +0.05 ± 0.03
C=COC(C=C)S(C)=O>>C=C=CS(C)=O.CC=O  2.45 ± 0.03  +0.72 ± 0.03
C=COC(C=C)S(C)=O>>C=CC1OCCO[S+]1[CH2-]  3.37 ± 0.03  +0.87 ± 0.03
C=COC(C=C)S(C)=O>>[CH2-]/C=C1/OCCO[S+]1C  4.29 ± 0.03  +1.17 ± 0.03
C=CCC(/C=C/C(=O)OC)OC=C>>C=CC/C=C/C(CC=O)C(=O)OC  1.30 ± 0.02  -0.67 ± 0.02
C=CCC(/C=C/C(=O)OC)OC=C>>C=C/C=C/C=C/C(=O)OC.CC=O  1.95 ± 0.02  -0.15 ± 0.02
C=CCC(/C=C/C(=O)OC)OC=C>>COC(=O)/C=C/C1C=CCCCO1  2.38 ± 0.02  -0.60 ± 0.02
C=COC(/C=C/[SiH3])CCl>>O=CCC([SiH3])/C=C/CCl  1.49 ± 0.03  -0.65 ± 0.03
C=COC(/C=C/[SiH3])CCl>>CC=O.[SiH3]/C=C/C=C\Cl  2.07 ± 0.03  +0.11 ± 0.03
C=COC(/C=C/[SiH3])CCl>>C/C=[O+]\[C-](/C=C/[SiH3])CCl  2.39 ± 0.03  +1.58 ± 0.03
C=COC(/C=C/[SiH3])CCl>>CC=O.[SiH3]C=C=CCCl  2.57 ± 0.03  +0.64 ± 0.03
C=COC(/C=C/[SiH3])CCl>>[SiH3]C1C=C(CCl)OCC1  2.91 ± 0.03  -0.96 ± 0.03
CC1CCC(Br)=C1Cl>>CC1(Cl)C=C(Br)CC1  3.50 ± 0.09  -0.10 ± 0.02
CC1CCC(Br)=C1Cl>>C.ClC1=CCC=C1Br  3.51 ± 0.03  +0.87 ± 0.02
CC1CCC(Br)=C1Cl>>C[C@@H]1CC=C[C@]1(Cl)Br  3.58 ± 0.09  +0.06 ± 0.03
CC1CCC(Br)=C1Cl>>Cl[C@@]12C[C@@H]1CC[C@H]2Br  3.72 ± 0.09  +0.62 ± 0.02
CC1CCC(Br)=C1Cl>>C=C(Br)C(Cl)=C(C)C  3.95 ± 0.03  +0.74 ± 0.02